Calculated reactions (gas phase, electronic energies; from a machine-learned potential)

From C=C(/N=C/C)C(C)(C)Br

| product | barrier (kcal/mol) | kind |
|---|---|---|
| CC1CC(C(C)(C)Br)=N1 | 38 ± 1 | ring closure (ring of 4) |
| C/C=N/C(CBr)=C(C)C | 42 ± 2 | [1,3] shift of a group |
| Br.C=C(C)C(=C)/N=C/C | 42 ± 1 | loss of hydrogen bromide |
| C=C/N=C(\C)C(C)(C)Br | 64 ± 1 | [1,5] hydrogen shift |
| C=CNC(=C)C(C)(C)Br | 69 ± 1 | [1,3] hydrogen shift |
| C/C=N/[C@@]1(C)C[C@]1(C)Br | 78 ± 2 |  |
| CC(C)/N=C1/CC1(C)Br | 93 ± 1 |  |